Isomers, calculated energies in kJ/mol (gas phase, electronic energies; best shapes found; ±2 kJ/mol)

C=C1C[C@H](O)[C@@](C)([SiH3])[C@@H]1C < C=C(C)[C@@H](C)[C@](C)([SiH3])C=O < C=C(CC=O)[C@@H](C)[C@H](C)[SiH3]
0, 28, 35

---

C=CCC(C)(C)Br < CC(C)C/C=C/Br < CC1(C)CC1CBr
0, 20, 28